[1,5] shift of a group, calculated (electronic energies, gas phase; closed-shell steps only)

reaction energy, barrier in kcal/mol
C=C/C=N/C1=NCC=C1 → C1=N/C=C/C/C=C\CN=1: 36.2 ± 0.6, 107.0 ± 2.1
C=C(P)/C(=C\OC)OC → CC/C(P)=C(\C=O)OC: -21.3 ± 0.6, 56.3 ± 0.7
CC1=CC=C=C(Cl)C1 → CC1(Cl)C=CC#CC1: 14.9 ± 0.6, 45.8 ± 0.6
CC1C=C(C(=O)F)N=N1 → Cn1ccc(C(=O)F)n1: -26.3 ± 0.6, 42.8 ± 0.6
C=C/C(=N\CO)OC → C=N/C(=C\CO)OC: 10.5 ± 0.6, 47.6 ± 0.6
CSCC1=C=C=CCO1 → C=C1C#CC(SC)CO1: -12.7 ± 0.6, 45.3 ± 0.8